Partners for O=CCC(=O)O: lowest calculated barriers found (gas phase, no zero-point energy; relative to separate molecules; machine-learned potential, ±0.6 kcal/mol)

| partner | products | barrier (kcal/mol) | reaction energy (kcal/mol) |
|---|---|---|---|
| phosphaethene | CPOC(=O)CC=O | 13.1 | -33.3 |
| formonitrile oxide | O=C(O)CC1OC=NO1 | 14.0 | -37.2 |
| methylamine | CNC(O)CC(=O)O | 24.1 | -16.4 |
| isoprene | C=CC(=C)CC(O)CC(=O)O | 26.9 | -13.8 |
| silane | O=C(O)CCO[SiH3] | 35.1 | -43.4 |